Computed reactions and their energies (gas phase, no zero-point energy; relative to separate molecules; products apart, ions in contact; closed-shell steps only; ±0.7 kcal/mol)

reaction, reaction energy (kcal/mol)
FC1CCCC1=S >> FC1=C(S)CCC1  -0.2
FC1CCCC1=S >> F.S=C1C=CCC1  3.4
FC1CCCC1=S >> FC1CCC=C1S  -1.8
FC1CCCC1=S >> C=CC(F)C(=C)S  19.7
FC1CCCC1=S >> FC1CCC(=S)C1  -4.4
CC(=O)OC(C)CB(O)O >> C=CC.CC(=O)OB(O)O  -5.9
CC(=O)OC(C)CB(O)O >> C=CCB(O)O.CC(=O)O  18.6
CC(=O)OC(C)CB(O)O >> C/C=C\B(O)O.CC(=O)O  18.6
CC(=O)OC(C)CB(O)O >> CC(=O)OB(O)CC(C)O  7.3
CC(=O)OC(C)CB(O)O >> C=C(O)OC(C)CB(O)O  30.1
CC(=O)OC(C)CB(O)O >> C=C=O.CC(O)CB(O)O  42.6
COC/[NH+]=C/OC(C)=O >> C=O.C=[NH+]COC(C)=O  7.0
COC/[NH+]=C/OC(C)=O >> CO/C=[NH+]/COC.[C-]#[O+]  15.1
COC/[NH+]=C/OC(C)=O >> C/[O+]=C(/C)OC=N.C=O  37.6
C=CCCC(C)OC(=O)CC=O >> C=CCCC=C.O=CCC(=O)O  20.1
C=CCCC(C)OC(=O)CC=O >> C=CCCC(C)O.O=C=CC=O  33.1
C1=C2NCC(O1)O2 >> O=CC[NH+]=C=C[O-]  -27.1
C[C@@H]1NN1[C@H](O)C#CO >> CC1NN1C=C=C=O.O  -6.1
C[C@@H]1NN1[C@H](O)C#CO >> CC1NN1.O=CC#CO  14.2
C[C@@H]1NN1[C@H](O)C#CO >> C#CO.CC1NN1C=O  10.8
CC/C(S)=C/N.NC1=NOC1=O >> CC/C(=C/N)SC(=O)/C(N)=N\O  -25.2
CC/C(S)=C/N.NC1=NOC1=O >> CCC(=S)[C@@H](N)O[C@H]1ON=C1N  5.7
CCCCN1CN=C(C)C1 >> C=NC(C)/C=N/CCCC  14.7
CCCCN1CN=C(C)C1 >> C=NC(C)C/N=C/CCC  13.2
CCCCN1CN=C(C)C1 >> C=CCC.CC1=NCNC1  19.6
CC(CO)OC(=O)CN >> C[C@@H]1CO[C@](O)(CN)O1  5.6
CC(CO)OC(=O)CN >> C/C=C/O.NCC(=O)O  14.5
CC(CO)OC(=O)CN >> C=CCO.NCC(=O)O  20.0
CC(CO)OC(=O)CN >> CCC=O.NCC(=O)O  5.8
CC(CO)OC(=O)CN >> C[C@@H](CO)O[C@@]1(O)CN1  35.4
C[C@@H](O)[C@H](CNO)CN(C)N >> C[C@@H](O)[C@H](C=N)CN(C)N.O  -25.7
C[C@@H](O)[C@H](CNO)CN(C)N >> C/C=C(/CNO)CN(C)N.O  15.4
C[C@@H](O)[C@H](CNO)CN(C)N >> C.CN(N)CC(C=O)CNO  12.2
C[C@@H](O)[C@H](CNO)CN(C)N >> CC=O.CN(N)CCCNO  17.1
CC(=O)NCC(=O)OC(C)CBr >> C/C(O)=N\CC(=O)OC(C)CBr  14.4
CC(=O)NCC(=O)OC(C)CBr >> C/C=C/Br.CC(=O)NCC(=O)O  18.2
CC(=O)NCC(=O)OC(C)CBr >> C=C(O)NCC(=O)OC(C)CBr  26.0
CC(=O)NCC(=O)OC(C)CBr >> CC(=O)N/C=C(/O)OC(C)CBr  26.3
CC(=O)NCC(=O)OC(C)CBr >> C=C=O.CC(CBr)OC(=O)CN  41.8
CC(=O)NCC(=O)OC(C)CBr >> C.CC(CBr)OC(=O)CN=C=O  17.1
C[C@@H]1C(N=N)[C@H]1C >> C[C@@H]1C=NN[C@H]1C  -25.9
C[C@@H]1C(N=N)[C@H]1C >> C=CC(C)/C=N/N  -6.9
C[C@@H]1C(N=N)[C@H]1C >> C[C@@H]1C(=NN)[C@H]1C  9.2